Easiest reactions found, calculated (electronic energies, gas phase; reactants and products apart; closed-shell steps only; machine-learned potential)

Start: CN/C=C1\C=CN(Cl)C1OO

| product | barrier (kcal/mol) | reaction energy (kcal/mol) | kind |
|---|---|---|---|
| CNC[C@@]12C=CN(Cl)[C@@H]1OO2 | 53.2 ± 0.8 | 13.9 ± 0.8 |  |
| C/N=C/C(=C/OO)C/C=N/Cl | 59.9 ± 0.8 | 3.3 ± 0.8 |  |
| C/N=C/C1=CCN(Cl)C1OO | 74.4 ± 0.8 | -0.4 ± 0.8 | [1,5] hydrogen shift |

Start: C[C@@H]1[C@@H]2CC=C(O)[C@H]12

| product | barrier (kcal/mol) | reaction energy (kcal/mol) | kind |
|---|---|---|---|
| C=CC1C=C(O)CC1 | 43.7 ± 0.3 | -5.3 ± 0.3 |  |
| CC1C=C(O)C=CC1 | 52.7 ± 0.3 | -12.4 ± 0.3 |  |
| CC1C=CCC(O)=C1 | 54.7 ± 0.3 | -13.5 ± 0.3 |  |
| C[C@@H]1[C@@H]2CCC(=O)[C@H]12 | 64.6 ± 0.4 | -11.9 ± 0.3 | [1,3] hydrogen shift |
| CCC1C=CC(O)=C1 | 65.8 ± 0.3 | -9.1 ± 0.3 |  |
| C[C@H]1C[C@H]1CC=C=O | 79.4 ± 0.3 | 11.9 ± 0.3 |  |

Start: C=CC(=O)[C@@H]1[SiH2]C[C@H](O)[C@H]1C

| product | barrier (kcal/mol) | reaction energy (kcal/mol) | kind |
|---|---|---|---|
| C[C@@H]1[C@@H](O)C[Si@@H]2CCC(=O)[C@@H]12 | 65.3 ± 0.8 | -4.3 ± 0.8 |  |
| C=CC(=O)C(CC)[SiH2]CC=O | 88.6 ± 0.8 | 6.5 ± 0.8 |  |

Start: O=CO[C@@]1(OC[SiH3])C=C[C@H]1O

| product | barrier (kcal/mol) | reaction energy (kcal/mol) | kind |
|---|---|---|---|
| O=CO/C(=C\C=C\O)OC[SiH3] | 34.6 ± 0.8 | -8.4 ± 0.8 | ring opening |
| O=CO[C@@H]1C=C(OC[SiH3])[C@@H]1O | 38.0 ± 0.8 | -2.5 ± 0.8 | [3,3] sigmatropic shift |
| O=C=O.OC1CC=C1OC[SiH3] | 42.1 ± 0.8 | -18.4 ± 0.8 | loss of carbon dioxide |
| O[C@@H]1C=C[C@]12OCO[SiH2]CO2 | 48.0 ± 0.8 | -26.7 ± 0.8 |  |
| C[SiH2]O[C@]1(OC=O)C=C[C@H]1O | 67.2 ± 0.8 | -47.4 ± 0.8 |  |
| C=CC(C=O)(OC=O)OC[SiH3] | 78.8 ± 0.8 | -8.4 ± 0.8 |  |

Start: COCNOC

| product | barrier (kcal/mol) | reaction energy (kcal/mol) | kind |
|---|---|---|---|
| C=NOC.CO | 57.1 ± 0.4 | 7.1 ± 0.4 | loss of methanol |
| CO.COC=N | 61.0 ± 0.4 | -31.8 ± 0.4 | loss of methanol |

Start: C=C=C1CCS/C1=C/C

| product | barrier (kcal/mol) | reaction energy (kcal/mol) | kind |
|---|---|---|---|
| C=CC1=C(C=C)SCC1 | 28.3 ± 0.7 | -17.2 ± 0.6 | [1,5] hydrogen shift |
| C=C1C2=C(SCC2)C1C | 43.8 ± 0.6 | 2.3 ± 0.6 | ring closure (ring of 4) |
| C#CC1=C(CC)SCC1 | 47.7 ± 0.6 | -3.1 ± 0.6 | [1,5] hydrogen shift |
| C=C=C(C=C)/C(S)=C\C | 73.5 ± 2.1 | 17.9 ± 0.6 |  |

Start: CC[C@@]1(C)O[C@]2(P)N[C@]12C

| product | barrier (kcal/mol) | reaction energy (kcal/mol) | kind |
|---|---|---|---|
| CC/C(C)=C(\C)NC(=O)P | 45.2 ± 0.7 | -38.6 ± 0.7 |  |
| CC[C@@](C)(O)[C@@]1(C)N=C1P | 50.1 ± 0.7 | -4.7 ± 0.7 |  |
| CC[C@@](C)(O)[C@@]1(C)NC1=P | 52.5 ± 0.7 | -6.4 ± 0.7 |  |
| C=C1[C@@](C)(CC)O[C@@]1(N)P | 71.0 ± 0.7 | -12.2 ± 0.7 |  |

Start: C=CCC=C=O.FC1OC1=S

| product | barrier (kcal/mol) | reaction energy (kcal/mol) | kind |
|---|---|---|---|
| O=C=C/C=C/CS[C@@H]1O[C@H]1F | 22.9 ± 0.8 | -26.9 ± 0.8 | addition |
| C=C/C=C/C(=O)[C@@]1(S)O[C@H]1F | 27.8 ± 0.8 | -32.9 ± 0.8 | addition |

Start: CC#CC1NOC(C)(C)O1

| product | barrier (kcal/mol) | reaction energy (kcal/mol) | kind |
|---|---|---|---|
| CC#C/C=[NH+]\[O-].CC(C)=O | 30.6 ± 0.7 | 16.3 ± 0.7 | retro-[3+2] cycloaddition |
| C=C=[C-]C1[NH2+]OC(C)(C)O1 | 63.5 ± 0.7 | 58.1 ± 0.7 | [1,5] hydrogen shift |
| C=C(C)ONC(O)C#CC | 65.4 ± 0.7 | 16.1 ± 0.7 |  |
| C=C(C)OC(C#CC)NO | 69.8 ± 0.7 | 16.9 ± 0.7 |  |
| C#CC.CC1(C)OC=NO1 | 73.9 ± 0.7 | 7.7 ± 0.7 |  |

Start: O=C(O)CC1CN=NN1

| product | barrier (kcal/mol) | reaction energy (kcal/mol) | kind |
|---|---|---|---|
| O=C(O)CC1CNN=N1 | 41.5 ± 0.6 | 0.6 ± 0.6 |  |
| C=CCC(=O)O.[N-]=[N+]=N | 46.7 ± 0.6 | 27.0 ± 0.6 | retro-[3+2] cycloaddition |
| C1=NN=NC1.C=C(O)O | 52.8 ± 0.6 | 47.6 ± 0.6 |  |
| OC1(O)CC2CN1N=N2 | 57.1 ± 0.6 | 25.9 ± 0.6 |  |
| OC(O)=CC1CNN=N1 | 64.9 ± 0.7 | 23.2 ± 0.6 |  |
| O=C(O)CC1C=[NH+][N-]N1 | 71.7 ± 0.6 | 32.8 ± 0.6 | [1,2] hydrogen shift |
| CC1CN=NN1.O=C=O | 78.4 ± 0.6 | -4.6 ± 0.6 | loss of carbon dioxide |
| O.O=C=CC1CN=NN1 | 80.0 ± 0.6 | 40.1 ± 0.6 | loss of water |

Start: C/C=C(\C)CCCO

| product | barrier (kcal/mol) | reaction energy (kcal/mol) | kind |
|---|---|---|---|
| CCC1(C)CCCO1 | 55.3 ± 0.3 | -11.2 ± 0.3 |  |
| C[C@@H]1CCCO[C@H]1C | 69.8 ± 0.3 | -13.8 ± 0.3 |  |
| C=CC/C(C)=C/C.O | 72.8 ± 0.3 | 12.6 ± 0.3 | loss of water |
| C/C=C(\C)CC.C=O | 94.2 ± 0.3 | 19.7 ± 0.3 | loss of formaldehyde |

Start: CSC(N)(C=O)N=C=C=O

| product | barrier (kcal/mol) | reaction energy (kcal/mol) | kind |
|---|---|---|---|
| CS/C(=C/O)NC(=O)C#N | 7.8 ± 0.7 | -52.6 ± 0.7 |  |
| CSC(=N)C=O.N#CC=O | 12.2 ± 0.8 | -20.9 ± 0.7 |  |
| CS/C(N)=C\OC(=O)C#N | 15.3 ± 0.8 | -40.4 ± 0.7 | [3,3] sigmatropic shift |
| C=S.N/C(C=O)=N\C=C=O | 30.9 ± 0.7 | -9.2 ± 0.8 |  |
| C=S.Nc1coc(=O)cn1 | 32.5 ± 0.7 | -25.1 ± 0.7 |  |